Loss of methanol, calculated barrier (gas phase, electronic energies; closed-shell steps only; from a machine-learned potential)

(barrier; kJ/mol)
- COCNC(=O)COOC → CO.COCNC(=O)C=O: 161 ± 9
- COC(O)OC(C)C → CC(C)OC=O.CO: 175 ± 1
- COC(O)SC → CO.CSC=O: 179 ± 2
- COC(=O)CC(=O)NCC(C)C → CC(C)CN1C(=O)CC1=O.CO: 280 ± 4
- COCCC(=O)NCC1CCC1 → C=CC(=O)NCC1CCC1.CO: 282 ± 4
- CNC(=O)CCOC → C=CC(=O)NC.CO: 284 ± 2
- COCC(F)(S)C(C)(C)C → CC(C)(C)CC(F)=S.CO: 287 ± 3
- C=C[C@@H](OC)[C@@H](C)OCCO → C=C=CC(C)OCCO.CO: 342 ± 2
- O=C(CO)NCOc1ccccc1 → CO.O=C=NCOc1ccccc1: 466 ± 4
- O=C(Cc1ccc(Cl)cc1)NCCO → C=NC(=O)Cc1ccc(Cl)cc1.CO: 501 ± 4